Calculated reaction energies (gas phase, no zero-point energy; reactants and products apart; closed-shell steps only; ±3 kJ/mol)

N#Cc1ccc(CBCO)cc1
→ N#CC1=C[C@H]2OCBC[C@@H]2C=C1: ΔE = 105 kJ/mol
CCN1CN[C@H]([C@H](C)O)[C@@H]1N
→ C=C[C@H]1NCN(CC)[C@H]1N.O: ΔE = 82 kJ/mol  (loss of water)
→ C/C=C1/NCN(CC)C1N.O: ΔE = 60 kJ/mol  (loss of water)
→ C/C=N/[C@@H](N)[C@H](NC)[C@H](C)O: ΔE = 40 kJ/mol
→ CC=O.CCN1CNCC1N: ΔE = 85 kJ/mol  (loss of acetaldehyde)
→ C.CCN1CN[C@H](C=O)[C@@H]1N: ΔE = 59 kJ/mol  (loss of methane)
→ CCN(CN)C/N=C/C(C)O: ΔE = 68 kJ/mol
CC/C(C)=C(\O)CC=S
→ C=C(CC)[C@]1(O)C[C@@H]1S: ΔE = 49 kJ/mol
→ CCC(C)C(=O)CC=S: ΔE = -43 kJ/mol  ([1,3] hydrogen shift)
→ C.C=C(C)C(=O)CC=S: ΔE = 34 kJ/mol  (loss of methane)
→ CC=S.CCC(C)=C=O: ΔE = 73 kJ/mol
C=C=CC1=CO1.C=CC(Br)C#N
→ C=C1C=C2O[C@H]2[C@@H]([C@H](Br)C#N)C1: ΔE = -339 kJ/mol  ([4+2] cycloaddition)